Substituent effects on [R]CP(=O)(OC)OC ([1,3] hydrogen shift), computed (electronic energies, gas phase; closed-shell steps only; lowest routes found; from a machine-learned potential, ±0.7 kcal/mol)

R = carboxymethyl: COP(=O)(CCC(=O)O)OC → COP(O)(=CCC(=O)O)OC

| R | barrier (kcal/mol) | reaction energy (kcal/mol) |
|---|---|---|
| formyl | 56.0 | 28.1 |
| ethynyl | 57.5 | 31.8 |
| silyl | 57.9 | 32.3 |
| acetyl | 58.8 | 31.9 |
| trifluoromethyl | 59.3 | 34.2 |
| methylsulfinyl | 59.8 | 34.5 |
| dimethylphosphino | 60.2 | 31.0 |
| propynyl | 60.2 | 34.6 |
| mercapto | 60.6 | 34.5 |
| 4-pyridyl | 61.2 | 35.0 |
| difluoromethyl | 61.8 | 35.6 |
| methylthio | 61.8 | 33.4 |
| chloro | 62.2 | 41.8 |
| 2-furyl | 62.3 | 34.0 |
| chloromethyl | 62.5 | 38.3 |
| bromo | 62.5 | 41.2 |
| trimethylsilyl | 63.6 | 35.8 |
| 2-thienyl | 64.2 | 38.0 |
| acetoxy | 64.5 | 41.5 |
| methoxymethyl | 64.8 | 37.5 |
| fluoromethyl | 64.8 | 37.1 |
| H | 65.0 | 43.0 |
| 4-fluorophenyl | 66.0 | 39.8 |
| fluoro | 66.1 | 48.5 |
| 2-hydroxyethyl | 66.4 | 39.1 |
| isopropyl | 67.1 | 44.8 |
| ethyl | 67.1 | 44.8 |
| cyclopropyl | 67.2 | 43.3 |
| hydroxymethyl | 67.2 | 40.1 |
| allyl | 67.3 | 44.0 |
| methyl | 67.5 | 45.0 |
| propargyl | 67.6 | 42.2 |
| cyclobutyl | 68.2 | 45.4 |
| carboxymethyl | 68.4 | 37.7 |